Easiest reactions found, calculated (gas phase, electronic energies; products apart; closed-shell steps only; ±0.6 kcal/mol)

Start: CCN(F)N(O)Cl
→ CC/N=[N+](/[O-])Cl.F: activation energy 7.8 kcal/mol, ΔE -35.3 kcal/mol  (loss of hydrogen fluoride)
→ CCN(F)N=O.Cl: activation energy 12.2 kcal/mol, ΔE -12.3 kcal/mol  (loss of hydrogen chloride)
→ CCNF.O=NCl: activation energy 40.8 kcal/mol, ΔE -7.5 kcal/mol

* * *

Start: C[C@H](N)[C@@H]1[BH2-][C@H]1C=[N+](C)C
→ B/C=C/CN(C)C.C=CN: activation energy 58.6 kcal/mol, ΔE 28.5 kcal/mol
→ C.C[N+](C)=C[C@@H]1[BH2-][C@H]1C=N: activation energy 101.6 kcal/mol, ΔE 13.7 kcal/mol  (loss of methane)

* * *

Start: CCC(N)(CN=O)[SiH2]F
→ C=NO.CCC(=N)[SiH2]F: activation energy 25.4 kcal/mol, ΔE 4.3 kcal/mol
→ CC[C@H](CN=O)[Si@H](N)F: activation energy 61.2 kcal/mol, ΔE -35.5 kcal/mol
→ CCC(N)(/C=N\O)[SiH2]F: activation energy 61.6 kcal/mol, ΔE -16.4 kcal/mol  ([1,3] hydrogen shift)
→ C/C=C(/CN=O)[SiH2]F.N: activation energy 75.1 kcal/mol, ΔE 10.7 kcal/mol  (loss of ammonia)